Calculated relative energies of isomers, kJ/mol (gas phase, no zero-point energy; best shapes found; from a machine-learned potential, ±3 kJ/mol)

isomer,energy
C1=CCN=CC1,0
C=C1CC=NC1,9
C#CCCN=C,152
C=C=CCN=C,154
C=NC1CC1=C,173
C1=CCNCC=1,192
C=NCC1=CC1,237
C1=C2CCN2C1,256

isomer,energy
CP(C)(=O)CCCCN,0
C=P(C)(O)CCCCN,156
CP(C)(O)=CCCCN,161

isomer,energy
C[C@H]1C[C@@H](CS)[C@H](C)O1,0
CC(CC=O)CCCS,20
C[C@H]1O[C@@H](C)[C@@H]1CCS,72
C=COC(C)CCCS,81

isomer,energy
N[C@]1(CO)ON=C[C@@H]1C=O,0
N=C(CO)C(C=O)/C=N\O,56
N[C@@]12CO[C@@H](O)[C@H]1C=NO2,60
N=C(CO)C(C=O)CN=O,118